Computed reactions, easiest found (gas phase, electronic energies; reactants and products apart; closed-shell steps only; from a machine-learned potential)

Reactions of C=C(C)C1=CCCCC1C
- CC1=C2[C@H](CCC[C@H]2C)C1: activation energy 44 ± 1 kcal/mol, energy change 9 ± 1 kcal/mol  (ring closure (ring of 4))


Reactions of C[C@]1(N)CO[C@@H]1Cl
- C=C(C)N.O=CCl: activation energy 57 ± 1 kcal/mol, energy change -2 ± 1 kcal/mol  (retro-[2+2] cycloaddition)
- C[C@@]1(Cl)CO[C@H]1N: activation energy 57 ± 1 kcal/mol, energy change -5 ± 1 kcal/mol
- C/C(N)=C\OCCl: activation energy 64 ± 2 kcal/mol, energy change -1 ± 1 kcal/mol
- CC(N)(C=O)CCl: activation energy 68 ± 1 kcal/mol, energy change -18 ± 1 kcal/mol
- C/C(N)=C\Cl.C=O: activation energy 69 ± 2 kcal/mol, energy change 11 ± 1 kcal/mol  (retro-[2+2] cycloaddition)
- C[C@]1([NH3+])[CH-]O[C@@H]1Cl: activation energy 76 ± 1 kcal/mol, energy change 74 ± 1 kcal/mol  ([1,3] hydrogen shift)
- C=C1COC1Cl.N: activation energy 77 ± 1 kcal/mol, energy change 22 ± 1 kcal/mol  (loss of ammonia)


Reactions of COC1=C(C)NNCO1
- C=N.COC(=O)C(C)=N: activation energy 24 ± 1 kcal/mol, energy change -23 ± 1 kcal/mol  (retro-[4+2] cycloaddition)
- C=NNC(C)C(=O)OC: activation energy 36 ± 1 kcal/mol, energy change -23 ± 1 kcal/mol


Reactions of CC(C)(CC(=N)S)SN
- CC(C)(CC(N)=S)SN: activation energy 30 ± 1 kcal/mol, energy change -11 ± 1 kcal/mol  ([1,3] hydrogen shift)
- CC(C)=CC(=N)S.NS: activation energy 73 ± 1 kcal/mol, energy change 25 ± 1 kcal/mol
- CC(C)(C)SN.N=C=S: activation energy 81 ± 1 kcal/mol, energy change 5 ± 1 kcal/mol


Reactions of C[C@H]1SCC(=O)O[C@H]1S
- CC(C=S)SCC(=O)O: activation energy 35 ± 1 kcal/mol, energy change 4 ± 1 kcal/mol
- CC(SCC=O)C(=O)S: activation energy 65 ± 1 kcal/mol, energy change 9 ± 1 kcal/mol
- C[C@H]1SC=C(O)O[C@H]1S: activation energy 67 ± 1 kcal/mol, energy change 16 ± 1 kcal/mol  ([1,3] hydrogen shift)
- CCSCC(=O)OC=S: activation energy 81 ± 1 kcal/mol, energy change 12 ± 1 kcal/mol


Reactions of C=C=C(C)N=C.COCCCl
- C=C/C(C)=N\CC(Cl)COC: activation energy 45 ± 2 kcal/mol, energy change -40 ± 1 kcal/mol  (addition)
- C=C/C(C)=N\CC(CCl)OC: activation energy 45 ± 2 kcal/mol, energy change -42 ± 1 kcal/mol  (addition)
- C=C(COCCCl)/C(C)=N\C: activation energy 50 ± 1 kcal/mol, energy change -39 ± 1 kcal/mol  (addition)
- C=C(/C(C)=N\C)C(Cl)COC: activation energy 55 ± 2 kcal/mol, energy change -37 ± 1 kcal/mol  (addition)